Easiest reactions found, calculated (gas phase, no zero-point energy; relative to separate molecules; closed-shell steps only; machine-learned potential)

# C=CCC(=N)O.CCC(Cl)C=S
* C=CCC(=O)N[C@@H](S)[C@@H](Cl)CC, Ea = 2.4 ± 0.8 kcal/mol, reaction energy -30.9 ± 0.8 kcal/mol
* CC[C@@H](Cl)[C@@H](S)C/C=C\C(=N)O, Ea = 17.6 ± 0.8 kcal/mol, reaction energy -23.8 ± 0.8 kcal/mol
* C=CCC(=O)NSCC(Cl)CC, Ea = 21.9 ± 0.8 kcal/mol, reaction energy -22.0 ± 0.8 kcal/mol
* C=CCC(=O)N[SH+][CH-]C(Cl)CC, Ea = 27.6 ± 0.8 kcal/mol, reaction energy 22.5 ± 0.9 kcal/mol
# C/C=C(/NC)[C@@H]1C[C@H]1C
* C/C=C(\C=C(C)C)NC, Ea = 67.7 ± 2.1 kcal/mol, reaction energy -10.2 ± 0.6 kcal/mol
# CCONC#N.NO/C(F)=C\O
* CCONC(=N)C(F)(C=O)ON, Ea = 24.1 ± 0.8 kcal/mol, reaction energy -33.5 ± 0.8 kcal/mol
* CCON/C=N/C(F)(C=O)ON, Ea = 33.3 ± 0.8 kcal/mol, reaction energy -33.9 ± 0.8 kcal/mol